Computed barriers for different R in [R]C=CC=O with hydroxylamine (addition) (gas phase, no zero-point energy; relative to separate molecules; closed-shell steps only; lowest routes found; ±3 kJ/mol)

R = methylthio: CS/C=C/C=O.NO → CSC(CC=O)NO

| R | barrier (kJ/mol) | reaction energy (kJ/mol) |
|---|---|---|
| allyl | 167 | -72 |
| carboxy | 169 | -81 |
| acetamido | 171 | -69 |
| silyl | 175 | -58 |
| methylthio | 176 | -54 |
| trimethylsilyl | 176 | -70 |